Calculated reaction energies (gas phase, no zero-point energy; products apart, ions in contact; closed-shell steps only; from a machine-learned potential, ±0.6 kcal/mol)

**CCCC(N)Br**

| product | reaction energy (kcal/mol) |
|---|---|
| CCCC=[NH2+].[Br-] | +10.6 |

**O=CC1OC(=O)O[SiH2]1**

| product | reaction energy (kcal/mol) |
|---|---|
| O=C1OC=CO[SiH2]O1 | -18.0 |
| O=C=COC(=O)O[SiH3] | +25.2 |
| O=C1O[SiH2]/C(=C\O)O1 | +5.4 |
| O=C=C[SiH2]OC(=O)O | -16.7 |
| C=O.O=c1oc[siH]o1 | +59.4 |

**NN1BC(CCl)=CC1**

| product | reaction energy (kcal/mol) |
|---|---|
| C=C1BN(N)C=C1.Cl | +16.5 |
| [NH3+]n1[bH-]c(CCl)cc1 | +50.6 |

**CC1=COC[C@@]2(N)ON2[C@H]1Cl**

| product | reaction energy (kcal/mol) |
|---|---|
| CC1=COCC(N)=[N+]([O-])C1Cl | -12.2 |
| C/C1=C/OCC(=[NH2+])O[N-]C1Cl | +26.3 |
| C[C@@]12[C@@H]3OC[C@@](N)(O3)N1[C@H]2Cl | -34.0 |
| C/C(=C/OCC(N)=O)C(=N)Cl | -56.9 |

**CC=C=C(C)O/C=N/C**

| product | reaction energy (kcal/mol) |
|---|---|
| CC#CC(C)N(C)C=O | -20.5 |
| CC#CCC.CN=C=O | -11.2 |

**CN(O)CCC=N**

| product | reaction energy (kcal/mol) |
|---|---|
| CN1CCC(N)O1 | -11.7 |
| C=NCCC=N.O | -20.1 |
| C/N=C/CC=N.O | -23.5 |
| CCN(C)OC=N | -1.9 |
| C#N.CCN(C)O | +8.4 |

**C=C1SC(F)(Br)/C1=C/C**

| product | reaction energy (kcal/mol) |
|---|---|
| C=C1SC(F)=C1C(C)Br | +2.6 |
| C=CC1=C(C)SC1(F)Br | +0.6 |
| C[C@@H]1CC2=C1[C@](F)(Br)S2 | +37.9 |

**C=C(C)C(C=S)CN**

| product | reaction energy (kcal/mol) |
|---|---|
| C=N.CC(C)=CC=S | +14.8 |
| CC1=C(CN)CSC1 | -20.0 |
| C=C1CSCC1CN | -15.8 |
| CC1CSC=C1CN | -20.0 |
| C=C(C)/C(=C/S)CN | -1.8 |
| C#CC.NC/C=C\S | +36.6 |